Easiest reactions found, calculated (gas phase, electronic energies; products apart; closed-shell steps only; from a machine-learned potential)

From C/C(F)=C(/Br)CCBr
1. Br.C=C/C(Br)=C(\C)F; ΔE 0.83 ± 0.03 eV, Ea = 2.61 ± 0.03 eV  (loss of hydrogen bromide)
2. CC(F)(Br)C1(Br)CC1; ΔE 0.31 ± 0.02 eV, Ea = 2.89 ± 0.03 eV
3. Br.CC(F)=C=CCBr; ΔE 1.49 ± 0.02 eV, Ea = 3.21 ± 0.02 eV  (loss of hydrogen bromide)
4. C=C=C(Br)CCBr.F; ΔE 1.20 ± 0.02 eV, Ea = 3.37 ± 0.02 eV  (loss of hydrogen fluoride)
5. C=C(F)C(=C)Br.CBr; ΔE 1.09 ± 0.02 eV, Ea = 3.48 ± 0.09 eV  (loss of bromomethane)
6. C/C(CCBr)=C(\F)Br; ΔE 0.16 ± 0.02 eV, Ea = 4.78 ± 0.02 eV

From C=COC(=C)C(C)F
1. C#C.CC(=O)C(C)F; ΔE 0.83 ± 0.02 eV, Ea = 2.59 ± 0.02 eV  (loss of acetylene)
2. C#CC(C)F.CC=O; ΔE 1.01 ± 0.02 eV, Ea = 2.65 ± 0.02 eV  (loss of acetaldehyde)
3. C=COC(=C)C=C.F; ΔE 0.53 ± 0.02 eV, Ea = 2.84 ± 0.02 eV  (loss of hydrogen fluoride)
4. C/C(F)=C1/CCCO1; ΔE -0.71 ± 0.02 eV, Ea = 2.90 ± 0.09 eV
5. C=C=C(C)F.CC=O; ΔE 0.99 ± 0.02 eV, Ea = 2.95 ± 0.03 eV  (loss of acetaldehyde)
6. C=CCC(=O)C(C)F; ΔE -0.76 ± 0.02 eV, Ea = 3.03 ± 0.03 eV  ([1,3] shift of a group)
7. C#C.C=C(O)C(C)F; ΔE 1.32 ± 0.02 eV, Ea = 3.68 ± 0.02 eV  (loss of acetylene)

From CCC1CN(S)OC(=O)O1
1. CCC(CN=[SH+])OC(=O)[O-]; ΔE 1.37 ± 0.09 eV, Ea = 1.61 ± 0.09 eV  (ring opening)
2. CCC(CN=S)OC(=O)O; ΔE -0.95 ± 0.09 eV, Ea = 1.85 ± 0.03 eV
3. CCC(/C=N/S)OC(=O)O; ΔE -1.65 ± 0.03 eV, Ea = 2.00 ± 0.09 eV
4. C/C=C/CN(S)OC(=O)O; ΔE 0.16 ± 0.03 eV, Ea = 2.76 ± 0.03 eV
5. C/C=C\CN(S)OC(=O)O; ΔE 0.21 ± 0.03 eV, Ea = 2.84 ± 0.03 eV